Loss of water: 15 computed examples (gas phase, no zero-point energy; products apart; closed-shell steps only)

(reaction energy, barrier; kcal/mol)
- C/N=C/[C@H](O)[C@@H](C)BN → C/N=C/C=C(/C)BN.O: 7.8 ± 0.6, 64.5 ± 0.6
- C/N=C/OCNC(C)O → C/C=N/CO/C=N/C.O: 14.8 ± 0.6, 61.0 ± 0.6
- C=CS[C@]1(O)C[C@@H]1F → C=CSC1=CC1F.O: 25.7 ± 0.6, 77.2 ± 0.6
- CO/C=C(/SC)C(S)CO → C=C(S)/C(=C\OC)SC.O: 10.8 ± 0.7, 70.2 ± 0.7
- N/C=C(/N)CC(O)(O)O → N/C=C(/N)CC(=O)O.O: 1.7 ± 0.6, 41.9 ± 0.6
- CC1=CO[C@]2(C)[C@H](S1)N2O → CC1=COC2(C)N=C2S1.O: -6.2 ± 0.7, 63.7 ± 0.7
- COCNSC(C)O → C=CSNCOC.O: 15.7 ± 0.6, 70.9 ± 0.6
- N=C(O)NOP(F)C(O)O → N=C=NOP(F)C(O)O.O: 30.5 ± 0.7, 63.1 ± 0.7
- CC/N=C(/C(=O)Cl)C(C)O → C/C=C(\N=C\C)C(=O)Cl.O: 4.7 ± 0.7, 57.5 ± 0.7
- C[C@@H](O)[C@H](C)OC(=O)O → C=CC(C)OC(=O)O.O: 16.7 ± 0.4, 73.0 ± 0.4
- C/C(Cl)=C(\PO)C(C)Br → C=C(Cl)C(=P)C(C)Br.O: 32.3 ± 0.6, 55.1 ± 0.6
- COC(O)/N=N\S → CO/C=N\N=S.O: 21.4 ± 0.5, 34.2 ± 0.5
- C=C(O)C(C)C#CCN(C)O → C=C(O)C(C)C#C/C=N/C.O: -23.6 ± 0.8, 59.8 ± 0.8
- C[C@H](N)[C@@](O)(Cl)N(C)C → C[C@@H]1N[C@]1(Cl)N(C)C.O: 32.1 ± 0.6, 67.6 ± 0.7
- C=C(P)C(CC)(CCO)NO → C=CC(CC)(NO)C(=C)P.O: 12.7 ± 0.8, 72.2 ± 0.8